Computed reactions, easiest found (gas phase, electronic energies; reactants and products apart; ±1.5 kJ/mol)

# COCO.[SiH4]
- COCO[SiH3].[H][H]: activation energy 171 kJ/mol; reaction energy -67 kJ/mol
- COC.O[SiH3]: activation energy 259 kJ/mol; reaction energy -131 kJ/mol
- CO.CO[SiH3]: activation energy 281 kJ/mol; reaction energy -117 kJ/mol
- C.OCO[SiH3]: activation energy 297 kJ/mol; reaction energy -176 kJ/mol